Isomers by computed energy, kcal/mol (gas phase, electronic energies; best shapes found; ±0.6 kcal/mol)

isomer,energy
CC1OC=C(F)C1=O,0.0
CC(=O)/C=C(/F)C=O,2.6
CCC(=O)C(F)=C=O,10.9
CC(C=O)C(F)=C=O,21.8
C=CC(O)C(F)=C=O,34.0
C[C@H]1O[C@@H]1C(F)=C=O,40.4

---

isomer,energy
C=CC#CC1NCCC=C1N,0.0
C=CC#CC1NCCCC1=N,0.6
C=CC#CC(N=C)/C(N)=C\C,17.8